Calculated reaction energies (gas phase, electronic energies; products apart, ions in contact; closed-shell steps only; machine-learned potential, ±0.6 kcal/mol)

From CCCOC(C)(C)C=C1CC1
* CC(C)=CC1CC1.CCC=O, ΔE -5.8 kcal/mol
* CC(C)=CC1=CC1.CCCO, ΔE 27.4 kcal/mol
* C=CC.CC(C)(O)C=C1CC1, ΔE 14.7 kcal/mol
* C.CCCOC(C)=C=C1CC1, ΔE 29.3 kcal/mol

From C=C(NNC)/C(C)=C/N
* C=N.CC(=N)/C(C)=C/N, ΔE -11.2 kcal/mol
* C=C(NNC)C(C)C=N, ΔE 0.4 kcal/mol
* C=C(N)/C(C)=C/N.C=N, ΔE -5.5 kcal/mol
* C=C1NNCC1(C)CN, ΔE -12.0 kcal/mol

From CN(O)N(Cl)C=C=O
* Cl.Cn1ncc(=O)o1, ΔE -56.1 kcal/mol
* C=NO.O=C/C=N\Cl, ΔE -10.6 kcal/mol
* C/N=[N+](/Cl)C#C[O-].O, ΔE -0.5 kcal/mol
* CN=O.O=C/C=N/Cl, ΔE -0.9 kcal/mol
* CN1OC(=O)CN1Cl, ΔE -36.0 kcal/mol

From C/N=C1/OCC2=CCN(C)B21
* C=NC1=[O+]CC2=[B-]1N(C)CC2, ΔE 36.1 kcal/mol
* C/N=C1/OCC2=CC=[N+](C)[BH-]21, ΔE 13.6 kcal/mol
* C.C/N=C1/OCC2=CC=NB21, ΔE 42.2 kcal/mol

From C#CC(NCBr)N(C)CC
* C#CC([NH+]=C)N(C)CC.[Br-], ΔE 13.3 kcal/mol
* C#CC(N=C)[NH+](C)CC.[Br-], ΔE 6.3 kcal/mol
* CC[N+]1(C)[C-]2CC(Br)NC21, ΔE 24.8 kcal/mol
* C#CC(NC)NCBr.C=C, ΔE 22.2 kcal/mol
* C=C1C(N(C)CC)N1CBr, ΔE 7.9 kcal/mol

From COP(OC)[SiH2]O
* COPOC.O=[SiH2], ΔE 43.6 kcal/mol

From C=C=C(C)/C=C(/C)N=C
* C=C1CN=C(C)C=C1C, ΔE -42.5 kcal/mol
* C=C=C=C/C(C)=N\CC, ΔE 4.8 kcal/mol

From CC(=C=C=S)C(C)(N)CON
* C[C@]1(C#C[S-])[NH2+]OC[C@@]1(C)N, ΔE 11.2 kcal/mol
* CC#CC=S.CC(=N)CON, ΔE 21.4 kcal/mol
* C/C(N)=C/ON.CC#CC=S, ΔE 23.0 kcal/mol

From C=C[C@@H]1C(O)=CC[C@H]1S
* C/C=C/C(O)=C\CC=S, ΔE 12.2 kcal/mol
* C/C=C/C(S)CC=C=O, ΔE 10.2 kcal/mol
* C=C[C@H]1[C@H]2CC[C@]1(O)S2, ΔE 5.2 kcal/mol
* C[C@H]1[C@H]2[C@H](S)C=C[C@]21O, ΔE 9.2 kcal/mol
* C=CC/C(O)=C\CC=S, ΔE 16.9 kcal/mol
* S[C@@H]1CC=C2OCC[C@H]21, ΔE -4.1 kcal/mol
* O[C@@]12[C@H]3C[C@@H](S)[C@@H]1[C@@H]2C3, ΔE 18.5 kcal/mol

From CCC1(S)C=C(C)BCS1
* CCC1=[S+][BH-](CS)C(C)=C1, ΔE -13.8 kcal/mol
* CCC1([S-])C=C(C)BC[SH+]1, ΔE 34.3 kcal/mol
* C=C.CC1BCSC(S)=C1, ΔE 27.8 kcal/mol
* CC.CC1=CC(=S)SCB1, ΔE 9.3 kcal/mol
* CCC1(S)C=C(C)B(C)S1, ΔE -36.4 kcal/mol

From C=C(N)C(=C=CCl)CBr
* NC1=C(CBr)/C(=C/Cl)C1, ΔE -11.9 kcal/mol
* C/C(N)=C(\C#CCl)CBr, ΔE -1.0 kcal/mol
* C#C/C(=C\Br)C(=C)N.Cl, ΔE 16.8 kcal/mol
* C#C/C(CBr)=C(/N)CCl, ΔE -5.5 kcal/mol
* CC(=N)C(=C=CCl)CBr, ΔE -4.3 kcal/mol

From C[C@@]1(Cl)NO[C@@H]1N
* C/C(C=N)=[NH+]/[O-].Cl, ΔE 8.9 kcal/mol
* CC(=N)Cl.NC=O, ΔE -46.8 kcal/mol
* CC(Cl)(C=N)NO, ΔE -5.2 kcal/mol